Lowest calculated barriers found (gas phase, electronic energies; reactants and products apart)

product, barrier, reaction energy (kcal/mol)

C=N[C@@H](Cl)[C@@H](O)C(Br)=C=S
C=[N+]1C([S-])=C(Br)[C@H](O)[C@@H]1Cl	11 ± 1	-6 ± 1  (ring closure (ring of 5))
O/C=C(/Br)C(=S)C/N=C/Cl	35 ± 1	-15 ± 1  ([3,3] sigmatropic shift)
O[C@@H]1C=NC[C@]1(Br)C(=S)Cl	36 ± 1	-20 ± 1
S=C=C(Br)[C@@H]1OCN[C@H]1Cl	50 ± 1	-6 ± 1
C/N=C/Cl.O=CC(Br)=C=S	52 ± 1	+12 ± 1
C=NC(Cl)C=O.SC#CBr	53 ± 1	+39 ± 1
C=N[C@@H](Cl)[C@H]1OC(S)=C1Br	63 ± 1	+13 ± 1

BO.C=C(C)CC(=O)O
CC(C)(BO)CC(=O)O	15 ± 1	-34 ± 1  (addition)
BOCC(C)CC(=O)O	57 ± 1	-14 ± 1  (addition)

C=CC=C.CS
C/C=C\CSC	32 ± 1	-20 ± 1  (addition)
C=CC(C)SC	41 ± 2	-22 ± 1  (addition)
C=CC(C)[SH+][CH2-]	46 ± 1	+35 ± 1  (addition)
C/C=C/CSC	49 ± 2	-23 ± 1  (addition)
C=CCCSC	50 ± 1	-19 ± 1  (addition)
C/C=C\CCS	52 ± 2	-22 ± 1  (addition)